Calculated relative energies of isomers, eV (gas phase, no zero-point energy; best shapes found; machine-learned potential, ±0.02 eV)

| isomer | energy |
|---|---|
| N=C1N=C(O)C(=O)O1 | 0.00 |
| N#COC(=O)C(N)=O | 0.53 |
| N#COC(=O)C(=N)O | 1.08 |
| N#C/[NH+]=C(/O)C(=O)[O-] | 2.12 |
| N#COC1(O)NC1=O | 2.72 |

| isomer | energy |
|---|---|
| ON1CNCCC1=S | 0.00 |
| O/N=C1/CCNCS1 | 0.23 |
| C=NCC/C(S)=N\O | 0.92 |
| ON1C[NH2+]CC=C1[S-] | 1.95 |

| isomer | energy |
|---|---|
| C=CC(C)(/C=C\C)C(=C)C | 0.00 |
| C=C[C@H]1C[C@H](C)[C@]1(C)C=C | 0.01 |
| C=C(C)[C@H]1C[C@]1(C)/C=C\C | 0.01 |

| isomer | energy |
|---|---|
| C[C@H]1N[C@H]1C#N | 0.00 |
| N#CCC1CN1 | 0.03 |
| N=C1[CH-][NH+]=CC1 | 0.64 |
| C=CNC=C=N | 0.98 |
| N=C1C[C@H]2N[C@@H]12 | 1.04 |

| isomer | energy |
|---|---|
| C=C(CCC)NC(C)N=C=O | 0.00 |
| CC/C=C1\CN(C=O)C(C)N1 | 0.07 |
| C=C(/C=C/C)NC(C)NC=O | 0.33 |
| C=CN(C=O)CC(=N)CCC | 0.36 |
| CC[C@H]1C2=N[C@@H](C)N(C2)[C@@H]1O | 3.04 |
| CC/[C-]=C1\CN(C=O)C(C)[NH2+]1 | 3.22 |

| isomer | energy |
|---|---|
| C#CC(=C)/N=C/C | 0.00 |
| C#C/C(C)=N\C=C | 0.00 |
| CC1=C=CCC=N1 | 0.48 |
| CC1=C=CC2CN12 | 2.01 |